Easiest reactions found, calculated (electronic energies, gas phase; products apart, ions in contact; closed-shell steps only; from a machine-learned potential)

Reactions of C[C@H]1[C@H](Br)N(SN)N[C@H]1F
* C[C@H]1[C@H](Br)N=[NH+][C@H]1F.N[S-], barrier 1.51 ± 0.09 eV, ΔE 1.38 ± 0.09 eV
* C[C@@H]1C=NN(SN)[C@H]1Br.F, barrier 1.75 ± 0.03 eV, ΔE 0.01 ± 0.03 eV

Reactions of C#CN1CCP(Cl)C1
* C=C=NCP(Cl)C=C, barrier 2.46 ± 0.02 eV, ΔE -0.02 ± 0.03 eV
* C#CN1C=PCC1.Cl, barrier 2.60 ± 0.02 eV, ΔE 1.28 ± 0.02 eV
* C#C[NH+]1C[CH-]P(Cl)C1, barrier 2.77 ± 0.02 eV, ΔE 2.34 ± 0.02 eV

Reactions of CC(=C(N)N)C(C)O
* C/C=C(\C)C(=N)N.O, barrier 1.35 ± 0.02 eV, ΔE 0.09 ± 0.02 eV
* C/C(=C(\[NH-])[NH3+])C(C)O, barrier 2.31 ± 0.02 eV, ΔE 1.63 ± 0.02 eV
* C[C@@H](C(=N)N)[C@H](C)O, barrier 2.44 ± 0.02 eV, ΔE -0.51 ± 0.02 eV
* CC=C(N)N.CC=O, barrier 2.54 ± 0.02 eV, ΔE 0.62 ± 0.02 eV
* C[C@H](O)[C@H](C)C(=N)N, barrier 2.54 ± 0.02 eV, ΔE -0.50 ± 0.02 eV

Reactions of C=C(N=O)[C@](C)(N)[C@H](O)ON
* C[C@@]1(N)[C@@H](ON)OC[C@H]1N=O, barrier 2.78 ± 0.03 eV, ΔE -0.16 ± 0.03 eV
* C[C@@]1(N)[C@@H](ON)OC[C@@H]1N=O, barrier 3.02 ± 0.03 eV, ΔE -0.14 ± 0.03 eV

Reactions of O/C(F)=C1\CN[SiH2]C1
* [O-]/C(F)=C1\C[NH2+][SiH2]C1, barrier 1.14 ± 0.03 eV, ΔE 0.70 ± 0.02 eV
* F.O=C=C1CN[SiH2]C1, barrier 2.11 ± 0.03 eV, ΔE 0.44 ± 0.02 eV
* O=C(F)C1CN[SiH2]C1, barrier 2.56 ± 0.03 eV, ΔE -1.02 ± 0.02 eV

Reactions of C=CCC(C)(C#N)C(=O)O
* C=CCN=C=C(C)C(=O)O, barrier 1.99 ± 0.03 eV, ΔE 1.01 ± 0.03 eV
* C=CCO/C(O)=C(/C)C#N, barrier 2.22 ± 0.03 eV, ΔE 1.23 ± 0.03 eV
* C[C@H]1C[C@@](C)(C#N)C(=O)O1, barrier 2.43 ± 0.03 eV, ΔE -0.51 ± 0.03 eV
* C[C@H]1C[C@](C)(C#N)C(=O)O1, barrier 2.58 ± 0.03 eV, ΔE -0.55 ± 0.03 eV
* CC1(C#N)CCCOC1=O, barrier 2.68 ± 0.03 eV, ΔE -0.25 ± 0.03 eV
* C=CCC(C)C#N.O=C=O, barrier 3.30 ± 0.03 eV, ΔE -0.39 ± 0.03 eV
* C#N.C=C/C=C(\C)C(=O)O, barrier 3.84 ± 0.09 eV, ΔE 0.82 ± 0.03 eV